Computed reactions and their energies (gas phase, no zero-point energy; products apart; closed-shell steps only; from a machine-learned potential)

Reactions of C#CC(=C=C)[BH-]1[NH2+]O1
  C=C=C=C=COBN   energy change -60.0 ± 0.6 kcal/mol
  C#CC(=C=C)B(N)O   energy change -89.6 ± 0.6 kcal/mol

* * *

Reactions of C#CC1=C(O)CBC1
  C#CC1=C[BH2-]CC1=[OH+]   energy change 26.7 ± 0.6 kcal/mol  ([1,2] hydrogen shift)
  C=C=C1CBCC1=O   energy change -5.3 ± 0.6 kcal/mol  ([1,5] hydrogen shift)
  B/C=C(/O)C(=C)C#C   energy change 25.8 ± 0.6 kcal/mol
  C=C=C1C=[BH-]CC1=[OH+]   energy change 29.0 ± 2.1 kcal/mol  ([1,4] hydrogen shift)
  C#CC(=C=O)CBC   energy change 17.2 ± 0.6 kcal/mol

* * *

Reactions of CP1CN=CC(C)(CN)C1
  C=N/C=C(\C)CN.C=PC   energy change 44.5 ± 0.7 kcal/mol  (retro-[4+2] cycloaddition)
  C=NCC(C)(CN)CP=C   energy change 25.9 ± 0.7 kcal/mol
  CP1CN2C[C@@](C)(C1)[C@H]2N   energy change 12.0 ± 0.7 kcal/mol
  C=NCC(C)(/C=P/C)CN   energy change 23.2 ± 0.7 kcal/mol
  C.CP1C=NC=C(CN)C1   energy change 16.0 ± 0.7 kcal/mol  (loss of methane)
  C=N.CC1C=NCP(C)C1   energy change 21.8 ± 0.7 kcal/mol

* * *

Reactions of CC1N=NCC=C1F
  C=C/C(F)=C\C.N#N   energy change -41.5 ± 0.6 kcal/mol  (retro-[4+2] cycloaddition)
  Cc1nnccc1F.[H][H]   energy change 0.5 ± 0.6 kcal/mol  (loss of hydrogen)
  CC1N=[NH+][CH-]C=C1F   energy change 6.5 ± 0.6 kcal/mol  ([1,2] hydrogen shift)
  C[C-]1[NH+]=NCC=C1F   energy change 9.0 ± 0.6 kcal/mol  ([1,2] hydrogen shift)
  C[C@@H]1N2N=CC[C@]12F   energy change 6.2 ± 0.6 kcal/mol
  C.Fc1ccnnc1   energy change -10.2 ± 0.6 kcal/mol  (loss of methane)
  CC1=NN2C[C@@H]2[C@@H]1F   energy change 5.0 ± 0.6 kcal/mol

* * *

Reactions of CP(C)CN(C=O)C[SiH3]
  CP(C)CN1CO[SiH2]C1   energy change -15.1 ± 0.6 kcal/mol
  CP(CC=O)CNC[SiH3]   energy change 18.8 ± 0.6 kcal/mol
  C=NC[SiH2]C=O.CPC   energy change 42.5 ± 0.6 kcal/mol
  CP(C)CN=C=O.C[SiH3]   energy change 5.7 ± 0.6 kcal/mol
  C=NC[SiH3].CP(C)C=O   energy change 38.7 ± 0.6 kcal/mol

* * *

Reactions of NC(=O)CN(C=O)Cc1ccc(C(F)(F)F)cc1
  N=C(O)CN(C=O)Cc1ccc(C(F)(F)F)cc1   energy change 13.2 ± 1.3 kcal/mol  ([1,3] hydrogen shift)